Calculated relative energies of isomers, kcal/mol (gas phase, electronic energies; best shapes found; ±0.4 kcal/mol)

| isomer | energy |
|---|---|
| C=[Si](C)O | 0.0 |
| CC[SiH]=O | 2.2 |
| O[SiH]1CC1 | 4.0 |

| isomer | energy |
|---|---|
| C1=CN=C2CCC=12 | 0.0 |
| C1#CCCC#[N+][CH-]1 | 0.7 |
| C1#CC2(CC2)N=C1 | 9.1 |

| isomer | energy |
|---|---|
| O=CCC1C=CC=C1 | 0.0 |
| OCC=C1C=CC=C1 | 5.1 |
| C1=CCC(C2CO2)=C1 | 19.4 |
| C=COC1C=CC=C1 | 20.0 |
| C1=CC(C2CO2)C=C1 | 21.3 |

| isomer | energy |
|---|---|
| C/N=C(\C)BO | 0.0 |
| CC1B(O)N1C | 3.7 |
| C/[NH+]=C(\C)B[O-] | 15.0 |

| isomer | energy |
|---|---|
| C=C(C=O)/C=C1\CCO1 | 0.0 |
| C=C(C#CCCO)C=O | 7.9 |
| CC(=C=C1CC1O)C=O | 22.5 |

| isomer | energy |
|---|---|
| CC/C=N/NC=S | 0.0 |
| CCCNN=C=S | 6.3 |
| CCCN1SC1=N | 11.5 |
| CCC[NH+]1N=C1[S-] | 25.7 |
| CCCN1NC1=S | 27.6 |